Isomers by computed energy, kcal/mol (electronic energies, gas phase; best shapes found; from a machine-learned potential, ±0.6 kcal/mol)

isomer,energy
NC1(CC=C=O)CCC1,0.0
C#COCC(=N)CCC,31.9
C#COCC1(N)CCC1,39.6
C#CO[CH-]C1([NH3+])CCC1,104.8